Loss of hydrogen, calculated (gas phase, electronic energies; products apart; closed-shell steps only; ±2 kJ/mol)

reaction energy, barrier in kJ/mol
- CBOC(O)=C=N → CBOC(=O)C#N.[H][H]: -53, 224
- BC1=C(N(C)C)C1=O → CN1[C]C(C#[O+])=[BH-]C1.[H][H]: 34, 229
- C/N=C(\N)ON(C)C → C=NC(=N)ON(C)C.[H][H]: 146, 266
- CCOC(O)CSN → CCOC(=O)CSN.[H][H]: 44, 348
- C=NCC(C)CB(C)O → [C-]#[N+]CC(C)CB(C)O.[H][H]: 129, 401
- CO/N=C(\C)CO → CO/N=C(\C)C=O.[H][H]: 97, 402